Loss of ethylene, calculated barrier and reaction energy (gas phase, no zero-point energy; products apart; closed-shell steps only)

barrier, reaction energy in kcal/mol
CCN(C=S)COC>>C=C.COCNC=S  85.2 ± 0.6  22.6 ± 0.6
CCC(=C=C(C)Cl)CO>>C=C.CC(Cl)C#CCO  59.6 ± 0.6  31.5 ± 0.6
C=N/C(=C/CS)CC>>C=C.CN=C=CCS  64.1 ± 0.6  34.0 ± 0.6
CCSC(=O)/C(=N\C)PN>>C/N=C(/PN)C(O)=S.C=C  55.9 ± 0.7  30.5 ± 0.7
C#CC(C)(F)CC>>C=C.C=C=C(C)F  60.4 ± 0.5  29.5 ± 0.5
CCN(C#N)[C@@H](F)[C@@H](C)O>>C=C.C[C@@H](O)[C@H](F)N=C=N  55.8 ± 0.7  25.4 ± 0.7
CCOC#CCCOC=S>>C=C.O=C=CCCOC=S  33.7 ± 0.7  -10.1 ± 0.7
C=CC(N)C(C)(C)N>>C=C.CC(C)(N)C=N  103.4 ± 0.6  20.1 ± 0.6
CCN(C=S)COC>>C=C.COC/N=C\S  64.8 ± 0.6  34.4 ± 0.6
C=C(/C=C/C)OCC>>C/C=C/C(C)=O.C=C  49.2 ± 0.3  8.1 ± 0.3
CCB(C)C(C)=C=O>>C=C.CBC(C)=C=O  45.5 ± 0.6  33.3 ± 0.6
CC1(O)CCOCS1>>C=C.CC(=O)SCO  66.3 ± 0.6  15.5 ± 0.6